Calculated relative energies of isomers, eV (electronic energies, gas phase; best shapes found; from a machine-learned potential)

| isomer | energy |
|---|---|
| NOCN1COCC1=O | 0.00 |
| NCON1COCC1=O | 0.06 ± 0.03 |
| OC12COCN1OCN2 | 0.27 ± 0.03 |
| NCO/N=C/OCC=O | 0.65 ± 0.03 |
| NCOC1=[N+]([O-])COC1 | 0.78 ± 0.03 |
| NCON1COC=C1O | 1.03 ± 0.03 |

| isomer | energy |
|---|---|
| CO/N=C/[C@H]1CC=N[C@@H]1C | 0.00 |
| CON1C[C@H]2C[C@@H]1N=C2C | 0.23 ± 0.03 |
| C=C1N[C@H]2C[C@@H]1CN2OC | 0.32 ± 0.03 |
| CC1=NC2CC1C[N+]2(C)[O-] | 0.49 ± 0.03 |

| isomer | energy |
|---|---|
| BC(=C)C(=C)C | 0.00 |
| BC1=C(C)CC1 | 0.19 ± 0.02 |
| BC1CC=C1C | 0.50 ± 0.02 |

| isomer | energy |
|---|---|
| BC(C)(CO)C(=O)S | 0.00 |
| BC(C)C(=S)OCO | 0.30 ± 0.02 |
| B/C(C)=C(\S)OCO | 0.65 ± 0.02 |

| isomer | energy |
|---|---|
| CC(=O)O/C=C\O | 0.00 |
| CC(=O)OC[C]O | 1.90 ± 0.01 |
| C=C(O)OC[C]O | 3.03 ± 0.01 |

| isomer | energy |
|---|---|
| CC(=O)[C@H]1C[C@H]1O | 0.00 |
| CC(=O)CC[C]O | 1.62 ± 0.01 |
| C=C(O)CC[C]O | 2.13 ± 0.01 |

| isomer | energy |
|---|---|
| COC(F)=C=C(F)OC(F)Br | 0.00 |
| COC(=C=C(F)F)OC(F)Br | 0.12 ± 0.03 |
| CO[C@](F)(C#CF)O[C@H](F)Br | 0.60 ± 0.03 |

| isomer | energy |
|---|---|
| CC1(C=O)CCCO1 | 0.00 |
| C/C(C=O)=C/CCO | 0.37 ± 0.01 |
| CC(=C/O)/C=C/CO | 0.68 ± 0.01 |
| C[C@H](C=O)[C@H]1CCO1 | 0.88 ± 0.01 |
| CC1=COC1CCO | 1.38 ± 0.01 |

| isomer | energy |
|---|---|
| CCCC(C)(C)C(C)=O | 0.00 |
| CCCOC(C)=C(C)C | 0.93 ± 0.02 |
| C[C-]1[OH+]CCCC1(C)C | 3.78 ± 0.02 |

| isomer | energy |
|---|---|
| N[SiH]1COCN1 | 0.00 |
| N=COC[SiH2]N | 0.94 ± 0.02 |
| NC1N[SiH2]CO1 | 0.96 ± 0.02 |